Loss of ethylene: 10 computed examples (electronic energies, gas phase; products apart; closed-shell steps only; ±0.6 kcal/mol)

(barrier, reaction energy; kcal/mol)
CCN(C)C(F)=C=O → C/N=C(/F)C=O.C=C: 46, 1
C=NC(C)(CC)CPC → C/N=C(\C)CPC.C=C: 55, 21
C=C(Cl)C(C)(N)CC → C/C(N)=C(/C)Cl.C=C: 58, 22
C=CC(CC)(CO)CO → C=C.CC=C(CO)CO: 61, 24
CCNC(=S)NCC(=O)O → C=C.N=C(S)NCC(=O)O: 62, 35
CCC(C)C#CC(=O)C(=N)O → C=C.CC=C=CC(=O)C(=N)O: 63, 23
C=C1COCC1COCC → C=C.C=C1COCC1CO: 71, 18
C=C1OCC1(C)SCC → C=C.C=C1OCC1(C)S: 77, 26
CCN(C)C1=NCCC1C → C=C.CNC1=NCCC1C: 79, 20
CC/N=C(\F)C(F)F → C=C.N=C(F)C(F)F: 80, 22